Addition, calculated barrier and reaction energy (gas phase, no zero-point energy; relative to separate molecules; ±0.8 kcal/mol)

(barrier, reaction energy; kcal/mol)
C=C=C(C)PC.N=c1cnsnc1 → C=C(PC)C(=C)C1(N)C=NSN=C1: 29.2, -21.4
ClC1(Cl)CO1.[SiH3]C#CC=S → [SiH3]C(=C=CS)C1OC1(Cl)Cl: 53.8, -21.0
CCNC(=N)F.CCSC(=N)O → CCNC(N)(F)NC(=O)SCC: 6.5, -25.3
CCC(=O)C=O.SNC1=CCC1 → CC[C@](O)(C=O)[C@@]1(NS)C=CC1: 34.6, -10.3
C=C(Cl)C(=O)Cl.NC1=CSCO1 → C=C(Cl)C(O)(Cl)NC1=CSCO1: 39.4, -4.7
CC(N)N=O.S=c1ocno1 → C/C(N)=N/OC1NOC(=S)O1: 27.5, -33.0